Ring closure (ring of 5), calculated (gas phase, electronic energies)

(reaction energy; kJ/mol)
C=C(O)C#CNC(=S)CC>>C=C(O)c1[c-][nH+]c(CC)s1  -2 ± 3
C=C(C)C(=O)C(C)(N)O>>CC1=C([O-])C(C)(O)[NH2+]C1  94 ± 3
C#CCC[O-]>>[C-]1=COCC1  12 ± 1
C=C(N)N=C=C=N>>N=C1[C]N=C(N)C1  -6 ± 9
CN[C@H](O)O[C@H](Cl)C(N)=S>>C[NH+]1C(O)OC(Cl)C1(N)[S-]  62 ± 3